Computed reactant, transition state and product (gas phase, no zero-point energy; from a machine-learned potential, ±2 kJ/mol)

C#C[SiH2]CNC(C)=O → C#C[Si@H]1CN[C@@H](C)O1

17
reactant, positions in Å
Si 1.11 -0.30 1.56
C 1.15 1.08 0.26
C 1.11 -1.97 0.82
C 1.15 -3.07 0.31
N 0.02 1.16 -0.63
C -1.11 0.45 -0.41
C -2.22 0.59 -1.41
O -1.20 -0.29 0.56
H 0.20 -0.14 2.70
H 2.48 -0.15 2.11
H 2.06 0.92 -0.31
H 1.28 2.02 0.80
H 1.19 -4.04 -0.12
H 0.06 1.76 -1.44
H -2.04 1.38 -2.13
H -3.14 0.77 -0.88
H -2.32 -0.36 -1.94

17
transition state, 192 kJ/mol above the reactant
Si 0.63 -0.43 1.00
C 1.29 0.63 -0.48
C 1.56 -2.02 0.65
C 2.22 -3.02 0.48
N -0.03 1.02 -1.01
C -1.03 0.44 -0.33
C -2.43 0.91 -0.46
O -0.82 -0.79 0.09
H -0.29 0.98 1.28
H 0.71 -0.54 2.48
H 1.81 -0.01 -1.18
H 1.87 1.52 -0.27
H 2.79 -3.91 0.33
H -0.17 1.99 -1.24
H -2.48 1.95 -0.79
H -2.93 0.80 0.49
H -2.94 0.27 -1.19

17
product, -62 kJ/mol relative to the reactant
Si 0.94 -0.55 1.03
C 1.37 0.89 -0.07
C 1.39 -2.17 0.33
C 1.72 -3.24 -0.13
N 0.09 0.96 -0.79
C -1.01 0.82 0.16
C -2.31 0.56 -0.56
O -0.68 -0.29 0.99
H -1.10 1.70 0.82
H 1.46 -0.50 2.41
H 2.19 0.70 -0.77
H 1.61 1.79 0.51
H 1.99 -4.19 -0.54
H -0.01 1.82 -1.32
H -2.56 1.41 -1.20
H -3.11 0.43 0.16
H -2.21 -0.33 -1.17

Bond lengths, start to saddle to product (Å; atoms in order): Si1-H9 1.47, 1.70, 3.05; Si1-O8 2.51, 1.75, 1.65; C6-H9 3.42, 1.85, 1.10


Cc1cn(C)nc1C → Cc1cnn(C)c1C ([1,5] shift of a group)

18
reactant, positions in Å
C -1.50 0.23 1.84
C -0.65 0.01 0.64
C -0.92 -0.74 -0.48
N 0.15 -0.65 -1.30
C 0.30 -1.20 -2.63
N 1.11 0.13 -0.79
C 0.64 0.54 0.39
C 1.45 1.42 1.28
H -1.78 1.28 1.95
H -2.42 -0.35 1.78
H -0.98 -0.06 2.75
H -1.78 -1.33 -0.75
H 1.30 -1.62 -2.73
H -0.44 -1.98 -2.77
H 0.17 -0.42 -3.38
H 0.91 2.33 1.52
H 2.38 1.68 0.78
H 1.69 0.92 2.22

18
transition state, 283 kJ/mol above the reactant
C -1.52 -0.02 1.82
C -0.63 -0.39 0.68
C -0.77 -1.45 -0.21
N 0.30 -1.54 -1.02
C 0.52 -0.32 -2.48
N 1.15 -0.46 -0.68
C 0.57 0.23 0.31
C 1.21 1.44 0.90
H -1.75 1.05 1.81
H -2.46 -0.57 1.78
H -1.04 -0.23 2.78
H -1.57 -2.17 -0.28
H 1.33 -0.81 -2.99
H -0.46 -0.61 -2.84
H 0.64 0.75 -2.42
H 0.50 2.27 0.96
H 2.05 1.75 0.28
H 1.58 1.25 1.90

18
product, 5 kJ/mol relative to the reactant
C -1.60 -0.20 1.94
C -0.81 -0.56 0.72
C -0.77 -1.78 0.03
N 0.07 -1.74 -1.00
C 1.51 -0.09 -2.00
N 0.57 -0.49 -0.98
C 0.07 0.25 0.04
C 0.46 1.67 0.28
H -2.04 0.79 1.85
H -2.41 -0.91 2.10
H -0.98 -0.20 2.84
H -1.31 -2.69 0.24
H 1.70 -0.97 -2.61
H 1.09 0.70 -2.62
H 2.44 0.25 -1.56
H -0.42 2.32 0.27
H 1.14 2.04 -0.48
H 0.94 1.78 1.25

Bond lengths, start to saddle to product (Å; atoms in order): N4-C5 1.44, 1.91, 2.41; C5-N6 2.41, 1.91, 1.44


C=C(CC)SC#CC → C#CCC.CC=C=S

18
reactant, positions in Å
C -2.59 0.85 -0.19
C -1.26 0.75 -0.23
C -0.36 0.57 0.96
C -1.09 0.45 2.29
S -0.49 0.98 -1.81
C 0.85 -0.03 -1.73
C 1.84 -0.73 -1.75
C 3.03 -1.57 -1.78
H -3.12 0.83 0.75
H -3.17 0.96 -1.09
H 0.25 -0.32 0.78
H 0.35 1.40 0.98
H -0.37 0.31 3.09
H -1.77 -0.39 2.29
H -1.66 1.35 2.51
H 3.65 -1.40 -0.90
H 3.63 -1.33 -2.66
H 2.77 -2.63 -1.83

18
transition state, 230 kJ/mol above the reactant
C 0.05 0.83 -0.97
C -0.32 1.00 0.21
C -1.07 1.71 1.27
C -2.35 1.00 1.68
S 0.58 -0.77 1.64
C 1.29 -1.44 0.39
C 1.55 -1.43 -0.85
C 2.24 -2.09 -1.99
H 0.89 -0.37 -1.06
H 0.03 1.19 -1.97
H -1.30 2.71 0.88
H -0.42 1.86 2.14
H -3.01 0.88 0.82
H -2.14 0.02 2.08
H -2.88 1.58 2.43
H 2.40 -3.14 -1.78
H 1.64 -2.01 -2.90
H 3.20 -1.62 -2.19

18
product, 92 kJ/mol relative to the reactant
C -0.35 1.77 -2.12
C -0.61 1.79 -0.94
C -0.94 1.76 0.49
C -2.06 0.77 0.81
S 0.53 -1.33 2.78
C 0.93 -1.25 1.27
C 1.27 -1.19 0.01
C 2.12 -2.23 -0.68
H 0.90 -0.35 -0.57
H -0.13 1.78 -3.15
H -1.22 2.77 0.80
H -0.04 1.50 1.05
H -2.97 1.05 0.28
H -1.78 -0.23 0.51
H -2.26 0.77 1.87
H 2.37 -3.03 0.01
H 1.58 -2.66 -1.52
H 3.04 -1.78 -1.05

Changing bonds at start, saddle and product (Å; atoms numbered as listed): C1-H9 1.08, 1.46, 2.91; C2-S5 1.78, 2.45, 4.98; C7-H9 5.77, 1.27, 1.09